Isomers by computed energy, kJ/mol (gas phase, electronic energies; best shapes found; ±3 kJ/mol)

| isomer | energy |
|---|---|
| O=C(O)NC(=S)Nc1ccco1 | 0 |
| O=C(O)NC1=N[C@H]2OC=C[C@H]2S1 | 32 |
| O=C(O)/N=C(/S)Nc1ccco1 | 68 |

---

| isomer | energy |
|---|---|
| C1=C[Si@@H]2[C@@H]3C[C@H](C1)[Si@@H]32 | 0 |
| C=C1C[C@H]2C[C@@H]3[Si@H]2[Si@H]13 | 18 |
| C#CC[C@H]1C[C@H]2[SiH2][Si@@H]12 | 146 |

---

| isomer | energy |
|---|---|
| C#CCNC(=S)NS(C)(=O)=O | 0 |
| C=C=CSC(=N)NS(C)(=O)=O | 36 |
| C#CC/N=C(/S)NS(C)(=O)=O | 87 |
| C#CC/N=C(\[S-])[NH2+]S(C)(=O)=O | 167 |
| C#CCNC(=S)NS(=C)(=O)O | 210 |

---

| isomer | energy |
|---|---|
| CC(=O)NC(=S)NCF | 0 |
| C/C(O)=N\C(=S)NCF | 61 |
| CC(=O)/N=C(/S)NCF | 66 |
| CC(=O)N/C(S)=N\CF | 80 |
| C/C([O-])=N\C(=S)[NH2+]CF | 174 |

---

| isomer | energy |
|---|---|
| CC(=N)C(N)C#N | 0 |
| C[C@]1(N)N[C@@H]1C#N | 55 |
| C/C(N)=[NH+]\[CH-]C#N | 110 |
| C[C@@]1(N)[C@H]2C(=N)N21 | 192 |

---

| isomer | energy |
|---|---|
| CC(=O)OSC(=N)NN | 0 |
| CC(=O)ONC(=S)NN | 56 |
| CC(=O)O/N=C(/S)NN | 100 |
| CC(=O)ON/C(S)=N\N | 113 |
| C/C(O)=[N+](\[O-])C(=S)NN | 117 |
| CC1(O)ON1C(=S)NN | 141 |